Calculated reaction path (gas phase, electronic energies; ±0.02 eV)

CCC1CS1.[C-]#N → CCC([S-])CC#N

Start (Å)
C -0.13 0.97 1.63
S 1.63 1.32 1.22
C 0.40 0.10 0.58
C -0.06 0.24 -0.84
C 0.94 -0.31 -1.83
H -0.31 0.55 2.60
H -0.81 1.75 1.32
H 0.61 -0.92 0.90
H -0.25 1.30 -1.04
H -1.00 -0.31 -0.89
H 1.90 0.21 -1.75
H 1.12 -1.37 -1.64
H 0.58 -0.22 -2.86
C -2.37 -1.43 1.80
N -2.12 -1.83 0.72

Saddle point (Å), 0.44 eV above the start
C -0.45 0.59 1.58
S 1.63 1.20 1.28
C 0.44 -0.03 0.62
C 0.08 0.12 -0.84
C 1.22 -0.27 -1.76
H -0.44 0.28 2.61
H -0.97 1.49 1.32
H 0.72 -1.05 0.88
H -0.21 1.15 -1.02
H -0.81 -0.51 -1.02
H 2.09 0.35 -1.55
H 1.51 -1.32 -1.60
H 0.95 -0.16 -2.81
C -2.38 -0.55 1.30
N -3.24 -1.26 0.94

Product (Å), -1.15 eV from the start
C -0.84 0.35 1.51
S 1.75 1.14 1.18
C 0.40 0.04 0.66
C 0.05 0.17 -0.83
C 1.20 -0.24 -1.73
H -0.57 0.29 2.56
H -1.15 1.38 1.32
H 0.68 -1.00 0.85
H -0.20 1.22 -1.02
H -0.83 -0.44 -1.06
H 2.08 0.37 -1.51
H 1.47 -1.29 -1.56
H 0.94 -0.13 -2.79
C -1.98 -0.54 1.26
N -2.86 -1.27 1.06

Bond lengths, start to saddle to product (Å; atoms in order): C1–S2 1.84, 2.18, 2.72; C1–C14 3.29, 2.26, 1.47